Calculated reactions, lowest barriers found (gas phase, no zero-point energy; reactants and products apart)

{
 "reactant": "Fn1sccc1=S",
 "reactions_kcal_mol": [
  {
   "product": "FC12C=CSN1S2",
   "barrier": 18.1,
   "reaction_energy": -25.9,
   "error": 0.5
  },
  {
   "product": "FSc1ccsn1",
   "barrier": 24.5,
   "reaction_energy": -50.6,
   "error": 2.1,
   "type": "[1,3] shift of a group"
  },
  {
   "product": "FN1S/C1=C/C=S",
   "barrier": 39.6,
   "reaction_energy": 30.0,
   "error": 0.5,
   "type": "[1,5] shift of a group"
  }
 ]
}

* * *

{
 "reactant": "C=C=C(N)C(CN)CCN",
 "reactions_kcal_mol": [
  {
   "product": "C=C[C@@]1(N)NC[C@H]1CCN",
   "barrier": 53.4,
   "reaction_energy": -6.2,
   "error": 2.1
  },
  {
   "product": "C=C=C(N)C(C=C)CN.N",
   "barrier": 75.2,
   "reaction_energy": 15.2,
   "error": 0.7,
   "type": "loss of ammonia"
  },
  {
   "product": "NCC[C@@H]1C(N)=CC[C@H]1N",
   "barrier": 103.0,
   "reaction_energy": -33.1,
   "error": 0.7
  }
 ]
}

* * *

{
 "reactant": "C=C1C(=C)C1N.OC1CC=N1",
 "reactions_kcal_mol": [
  {
   "product": "C=C1[C@@H](N)[C@]1(C)[C@H]1CC(O)=N1",
   "barrier": 29.5,
   "reaction_energy": -50.1,
   "error": 0.8,
   "type": "addition"
  },
  {
   "product": "CC1=C(CO[C@@H]2CC=N2)[C@H]1N",
   "barrier": 53.7,
   "reaction_energy": -17.9,
   "error": 0.8,
   "type": "addition"
  }
 ]
}

* * *

{
 "reactant": "C=CC#C[C@@H](P)[C@H](C)[SiH3]",
 "reactions_kcal_mol": [
  {
   "product": "CC=C=C1P[C@H]1[C@H](C)[SiH3]",
   "barrier": 49.1,
   "reaction_energy": 1.0,
   "error": 0.6
  },
  {
   "product": "C=CC1=C[C@@H](P)[C@H](C)[SiH2]1",
   "barrier": 55.6,
   "reaction_energy": -38.9,
   "error": 0.6
  },
  {
   "product": "C=CC=C=CP.C=C[SiH3]",
   "barrier": 57.7,
   "reaction_energy": 22.1,
   "error": 0.6
  },
  {
   "product": "CC=C=C1[C@@H](P)[C@]1(C)[SiH3]",
   "barrier": 69.8,
   "reaction_energy": 11.0,
   "error": 0.6
  },
  {
   "product": "C[C@@H]1[SiH2]CCC#C[C@H]1P",
   "barrier": 95.2,
   "reaction_energy": -7.9,
   "error": 0.7
  }
 ]
}